Calculated relative energies of isomers, kJ/mol (electronic energies, gas phase; best shapes found; machine-learned potential)

[S-]C1=N[NH2+]PC1Br < [N-]=NC(=[SH+])C(P)Br < N=NC(=S)C(P)Br < PC(Br)C1=NNS1
0, 12 ± 2, 39 ± 2, 48 ± 2

CCC(N)=P < CCC(=N)P < C/C=C(/N)P < C/C=C(/[NH3+])[PH-] < C/C=C(/[NH-])[PH3+] < C/[C-]=C(/[NH3+])P
0, 20 ± 1, 27 ± 1, 189 ± 1, 254 ± 1, 303 ± 1

CP1CC(F)CC1=S < CP1CC(CF)C1=S < C=CCP(C)C(F)=S < C=PCC(C=S)CF < C=P1(C)S/C1=C/CF
0, 72 ± 2, 75 ± 2, 137 ± 2, 178 ± 2

CCCCP(=O)(OC)OC < COP1(O)(OC)CCCC1 < CCCC=P(O)(OC)OC < C=P(OC)(OC)OCCC < CCCCP1(O)(OC)CO1 < CCC1CP1(O)(OC)OC
0, 161 ± 3, 187 ± 3, 214 ± 3, 215 ± 3, 260 ± 3

C=C=C1CCC(N)C1=O < C#CC1=C(O)C(N)CC1 < C=C[C@]12CC[C@H](N1)C2=O < C=C[C@]12C[C@H]1[C@H](N)C2=O
0, 30 ± 3, 37 ± 3, 63 ± 3

C/C=C\C1C=CO[Si]1(C)C < C[Si](C)(C)C1C=COC=C1 < C=CC1C=COC[Si]1(C)C
0, 98 ± 3, 151 ± 3